Calculated reactions (electronic energies, gas phase; relative to separate molecules; closed-shell steps only)

# C[C@@H]1CC=C[C@H](NO)C1
  CC1CC=CC(=N)C1.O   activation energy 58.8 ± 0.6 kcal/mol
  CC1CC=CCC1.N=O   activation energy 102.6 ± 0.7 kcal/mol
  C=CCC(C)C/C=N\O   activation energy 104.3 ± 0.6 kcal/mol
# O=C(Cc1ccccc1)OCCCl
  C=CCl.O=C(O)Cc1ccccc1   activation energy 55.6 ± 0.9 kcal/mol
  O=CCCl.O[C]Cc1ccccc1   activation energy 106.1 ± 0.9 kcal/mol
# CC#Cc1ccc(C)o1
  C=C=C=C1CC=C(C)O1   activation energy 76.6 ± 0.4 kcal/mol
  C=C=C/C=C(\O)C#CC   activation energy 86.4 ± 0.4 kcal/mol
  CC#CC=C=CC(C)=O   activation energy 88.0 ± 0.4 kcal/mol
  C=C/C=C\C(=O)C#CC   activation energy 94.2 ± 0.4 kcal/mol
  C=C1CC=C(C#CC)O1   activation energy 98.4 ± 0.4 kcal/mol
  CC#CCC(=O)C#CC   activation energy 103.3 ± 0.4 kcal/mol
# CC(=O)Nc1ccc(CO)o1
  CC(=O)N1[C@@H]2C=C(CO)O[C@@H]21   activation energy 75.6 ± 0.8 kcal/mol
  C=O.CC(=O)Nc1ccco1   activation energy 78.8 ± 0.8 kcal/mol
  C.O=C=Nc1ccc(CO)o1   activation energy 85.1 ± 0.8 kcal/mol
  CC(=O)/[NH+]=C1\CC=C(C[O-])O1   activation energy 90.2 ± 0.8 kcal/mol
# BO.CC(=O)OCC(F)F
  CC(OBO)OCC(F)F   activation energy 16.0 ± 0.7 kcal/mol
  BOC(C)(O)OCC(F)F   activation energy 39.7 ± 0.7 kcal/mol
  O=C(CBO)OCC(F)F.[H][H]   activation energy 44.1 ± 0.7 kcal/mol
# NCCOC(=O)Cc1ccc(F)cc1
  C=CN.O=C(O)Cc1ccc(F)cc1   activation energy 55.1 ± 1.0 kcal/mol
  NCCO.O=C=Cc1ccc(F)cc1   activation energy 73.0 ± 1.0 kcal/mol
# [N-]=[N+]=NC(=O)c1ccc(Br)o1
  Brc1ccc(-c2nnno2)o1   activation energy 19.4 ± 0.8 kcal/mol
  N#N.O=C=Nc1ccc(Br)o1   activation energy 31.6 ± 0.8 kcal/mol
  [N-]=[N+]=NC1C=C(Br)OC1=C=O   activation energy 59.2 ± 0.8 kcal/mol
# C=C(Cl)/C(O)=C(\CC)CO
  C/C=C(CO)/C(O)=C(\C)Cl   activation energy 35.6 ± 0.7 kcal/mol